Computed reactions and barriers (gas phase, electronic energies; reactants and products apart; closed-shell steps only; machine-learned potential)

CSC#[C:1]Br.O=NC1=[C:2](F)C1>>C[S+]=C=[C:1](Br)[C:2]1(F)C/C1=N/[O-]
formed C1-C2
barrier 8.0 ± 0.8 kcal/mol   ΔE = -26.7 ± 2.2 kcal/mol

---

O=C(O[SiH3])[CH2:1][C:2]1=C[CH2:3]1>>O=C(O[SiH3])/[CH:1]=[CH:2]\C=[CH2:3]
broken C1-H4, C2-C3; formed C2-H4
barrier 61.8 ± 0.6 kcal/mol   ΔE = -35.3 ± 0.6 kcal/mol

[SiH3]OC(=[O:1])[CH2:2]C1=CC1>>[SiH3]O/C([OH:1])=[CH:2]/C1=CC1
broken C2-H3; formed O1-H3
barrier 70.1 ± 0.6 kcal/mol   ΔE = +15.0 ± 0.6 kcal/mol

O=[C:1]([CH2:2]C1=CC1)[O:3][SiH3]>>O=[C:1]=[CH:2]C1=CC1.[SiH3][OH:3]
broken C1-O3, C2-H4; formed O3-H4
barrier 71.5 ± 0.6 kcal/mol   ΔE = +32.5 ± 0.6 kcal/mol

O=[C:1](O[SiH3])[CH2:2]C1=C[CH2:3]1>>C1=[CH:3]C1=[CH2:2].O=[CH:1]O[SiH3]
broken C1-C2, C3-H4; formed C1-H4
barrier 75.4 ± 0.6 kcal/mol   ΔE = +33.5 ± 0.6 kcal/mol

---

CO[C@:1]1([Cl:2])[C@H:3](S)[C@@H:4]1Cl>>CO/[C:1]([CH:3](S)[Cl:2])=[CH:4]\Cl
broken C1-Cl2, C3-C4; formed Cl2-C3
barrier 41.2 ± 0.6 kcal/mol   ΔE = -6.6 ± 0.6 kcal/mol

CO[C@@:1]1([Cl:2])[C@@H](Cl)[C@H:3]1S>>CO[C:1]1=[C:3](S)C1Cl.[ClH:2]
broken C1-Cl2, C3-H4; formed Cl2-H4
barrier 54.6 ± 0.6 kcal/mol   ΔE = +30.3 ± 0.6 kcal/mol

Cl[C@H]1[C@@H]([SH:3])[C@@]1(Cl)[O:2][CH3:1]>>Cl[C@H]1[C@@H]([S:3][CH3:1])[C@@]1(Cl)[OH:2]
broken C1-O2, S3-H4; formed C1-S3, O2-H4
barrier 70.2 ± 0.6 kcal/mol   ΔE = -9.0 ± 0.6 kcal/mol

CO[C@:1]1([Cl:2])[C@H:3]([SH:4])[C@@H:5]1[Cl:6]>>CO/[C:1]([CH:3]=[S:4])=[CH:5]\[Cl:2].[ClH:6]
broken C1-Cl2, C3-C5, S4-H7, C5-Cl6; formed Cl2-C5, Cl6-H7
barrier 76.4 ± 0.6 kcal/mol   ΔE = +3.4 ± 0.6 kcal/mol

---

CO[C:1](N(C)C)([O:2]C)[CH3:3]>>CO[C:1](N(C)C)=[CH2:3].C[OH:2]
broken C1-O2, C3-H4; formed O2-H4
barrier 47.9 ± 0.7 kcal/mol   ΔE = +20.0 ± 0.6 kcal/mol

---

CN/[C:1](C)=C1\CO[CH2:2][O:3][NH:4]1>>CN[CH:1](C)C(CO[CH:2]=[O:3])=[NH:4]
broken C2-H5, O3-N4; formed C1-H5
barrier 23.0 ± 0.7 kcal/mol   ΔE = -54.1 ± 0.7 kcal/mol

---

C1OOC1=[C:4]=[S:3].SC1=[CH:1][S:2]1>>S[C-]1[CH:1]2[S+:2]1[S:3]/[C:4]2=C1\COO1
formed C1-C4, S2-S3
barrier -9.0 ± 0.7 kcal/mol   ΔE = -40.9 ± 0.8 kcal/mol

---

CO[C:1](CCC#N)([O:2][CH3:3])[O:4]C(F)(F)F>>CO[C:1](CCC#N)=[O:2].FC(F)(F)[O:4][CH3:3]
broken C1-O4, O2-C3; formed C3-O4
barrier 63.0 ± 1.0 kcal/mol   ΔE = -8.6 ± 1.0 kcal/mol

C[O:2][C:1](CCC#N)(OC(F)(F)F)[O:3][CH3:4]>>C[O:2][CH3:4].N#CCC[C:1](OC(F)(F)F)=[O:3]
broken C1-O2, O3-C4; formed O2-C4
barrier 70.7 ± 1.0 kcal/mol   ΔE = +3.9 ± 1.0 kcal/mol

CO[C:1](OC(F)(F)F)([O:2]C)[CH2:3]CC#N>>CO/[C:1](OC(F)(F)F)=[CH:3]/CC#N.C[OH:2]
broken C1-O2, C3-H4; formed O2-H4
barrier 78.5 ± 1.0 kcal/mol   ΔE = +27.3 ± 1.0 kcal/mol

COC(C[CH2:1]C#[N:2])(OC)OC(F)(F)F>>COC(C[CH:1]=C=[NH:2])(OC)OC(F)(F)F
broken C1-H3; formed N2-H3
barrier 93.7 ± 1.0 kcal/mol   ΔE = +27.5 ± 1.0 kcal/mol

COC(CC[C:3]#[N:4])(OC)[O:1][C:2](F)(F)F>>COC1(OC)CC/[C:3](=[N:4]/[C:2](F)(F)F)[O:1]1
broken O1-C2; formed O1-C3, C2-N4
barrier 105.6 ± 1.0 kcal/mol   ΔE = -5.8 ± 1.0 kcal/mol

---

CC(=O)O[C:2](F)([B:1](C)C)[CH3:3]>>CC(=O)O[C:2](F)=[CH2:3].C[BH:1]C
broken B1-C2, C3-H4; formed B1-H4
barrier 44.9 ± 0.7 kcal/mol   ΔE = +35.1 ± 0.7 kcal/mol

CB(C)[C:1](F)([CH3:2])[O:3]C(C)=O>>CB(C)[C:1](F)=[CH2:2].CC(=O)[OH:3]
broken C1-O3, C2-H4; formed O3-H4
barrier 65.0 ± 0.7 kcal/mol   ΔE = +12.1 ± 0.7 kcal/mol

CB(C)C(C)(F)OC([CH3:1])=[O:2]>>CB(C)C(C)(F)OC(=[CH2:1])[OH:2]
broken C1-H3; formed O2-H3
barrier 74.0 ± 0.7 kcal/mol   ΔE = +26.5 ± 0.7 kcal/mol

---

CO[CH2:4][CH:3](F)[O:2]/C(C)=[CH:1]/C>>CC([CH2:1]C)=[O:2].CO/[CH:4]=[CH:3]/F
broken O2-C3, C4-H5; formed C1-H5
barrier 54.5 ± 0.7 kcal/mol   ΔE = +9.9 ± 0.7 kcal/mol

C/C=[C:1](\C)[O:2][CH:3](F)COC>>C/C=[CH:1]\C.COC[C:3](F)=[O:2]
broken C1-O2, C3-H4; formed C1-H4
barrier 92.2 ± 0.7 kcal/mol   ΔE = -2.4 ± 0.7 kcal/mol

---

CC1([O:3][CH:1](C)[OH:2])CC1>>CC1([OH:3])CC1.C[CH:1]=[O:2]
broken C1-O3, O2-H4; formed O3-H4
barrier 44.9 ± 0.3 kcal/mol   ΔE = +13.1 ± 0.3 kcal/mol

CC1(O[CH:2]([CH3:1])[OH:3])CC1>>CC1(O[CH:2]=[CH2:1])CC1.[OH2:3]
broken C1-H4, C2-O3; formed O3-H4
barrier 67.1 ± 0.3 kcal/mol   ΔE = +20.0 ± 0.3 kcal/mol

CC(O)[O:1][C:2]1([CH3:3])CC1>>C1C[C:2]1=[CH2:3].CC(O)[OH:1]
broken O1-C2, C3-H4; formed O1-H4
barrier 78.3 ± 0.3 kcal/mol   ΔE = +27.7 ± 0.3 kcal/mol

CC(O)[O:1][C:2]1(C)C[CH2:3]1>>CC(O)[OH:1].C[C:2]1=[CH:3]C1
broken O1-C2, C3-H4; formed O1-H4
barrier 83.1 ± 0.3 kcal/mol   ΔE = +39.1 ± 0.3 kcal/mol

---

C/C(=N/[C:2](C)(Cl)[O:1]C)[NH2:3]>>CC(/N=[C:2](\C)Cl)=[NH:3].C[OH:1]
broken O1-C2, N3-H4; formed O1-H4
barrier 33.2 ± 0.6 kcal/mol   ΔE = +23.3 ± 0.6 kcal/mol

C[C:3](Cl)(/N=[C:4](/C)N)[O:2][CH3:1]>>C/[C:3](Cl)=N/[CH:4](C)N.[CH2:1]=[O:2]
broken C1-H5, O2-C3; formed C4-H5
barrier 56.3 ± 0.6 kcal/mol   ΔE = +22.4 ± 0.6 kcal/mol

COC(C)(Cl)/[N:1]=C(\N)[CH3:2]>>COC(C)(Cl)[NH:1]C(N)=[CH2:2]
broken C2-H3; formed N1-H3
barrier 61.8 ± 0.6 kcal/mol   ΔE = +12.8 ± 0.6 kcal/mol

C[C:3](Cl)(/N=[C:4](/C)N)[O:2][CH3:1]>>C/[C:3](Cl)=N\[CH:4](C)N.[CH2:1]=[O:2]
broken C1-H5, O2-C3; formed C4-H5
barrier 62.3 ± 0.7 kcal/mol   ΔE = +27.2 ± 0.6 kcal/mol

COC(C)(Cl)/N=[C:1](/[CH3:2])[NH2:3]>>COC(C)(Cl)N=[C:1]=[NH:3].[CH4:2]
broken C1-C2, N3-H4; formed C2-H4
barrier 101.4 ± 0.6 kcal/mol   ΔE = +25.1 ± 0.6 kcal/mol

---

C[P:1](=C=[C:2]=[NH2+])=[C:3]([S-])C#N>>C[P:1]=C=[C:2](N)[C:3](=S)C#N
broken P1-C3; formed C2-C3
barrier 45.0 ± 0.6 kcal/mol   ΔE = -5.6 ± 0.6 kcal/mol

[NH2+]=C=C=[P:2]([CH3:1])=[C:3]([S-])C#[N:4]>>NC#C[P:2]=[CH2:1].S=[C:3]=C=[NH:4]
broken C1-H5, P2-C3; formed N4-H5
barrier 67.1 ± 0.6 kcal/mol   ΔE = +69.6 ± 2.1 kcal/mol

C[P:1](=C=C=[NH2+:2])=[C:3](C#N)[S-:4]>>C[P:1]1(=C=C=[NH:2])[CH:3](C#N)[S:4]1
broken N2-H5; formed P1-S4, C3-H5
barrier 68.9 ± 2.1 kcal/mol   ΔE = +3.0 ± 0.6 kcal/mol

CP(=C([S-])C#N)=[C:1]=C=[NH2+:2]>>C/P(=C(\[S-])C#N)=[CH:1]\C#[NH+:2]
broken N2-H3; formed C1-H3
barrier 73.9 ± 0.7 kcal/mol   ΔE = -9.7 ± 0.6 kcal/mol